Computed barriers and reaction energies (gas phase, no zero-point energy; reactants and products apart; closed-shell steps only; machine-learned potential)

reactant: CS(=O)(=O)CC#N.[N+](#[CH:1])[O-:2]
product: CS(=O)(=O)CC#N.[N+](#[C-:1])[OH:2]
bonds: broken C1–H3; formed O2–H3
barrier: 220 ± 3 kJ/mol
reaction energy: 61 ± 3 kJ/mol

reactant: C#[N+:3][O-:4].C[S:1](=O)(CC#N)=[O:2]
product: C#[N:3].C[S:1]1(=O)(CC#N)[O:2][O:4]1
bonds: broken N3–O4; formed S1–O4, O2–O4
barrier: 286 ± 3 kJ/mol
reaction energy: 218 ± 3 kJ/mol

reactant: N#CC[c:1]1ccc(F)c[cH:2]1.c1c[cH:4]o[cH:3]1
product: N#CC[C@:1]12C=CC(F)=C[C@H:2]1[C@@H:3]1C=C[C@H:4]2O1
bonds: formed C1–C4, C2–C3
barrier: 164 ± 5 kJ/mol
reaction energy: 82 ± 4 kJ/mol

reactant: C#CCC[C:1]#[N:2].c1c[cH:4]o[cH:3]1
product: C#CCC[C:1]1=[N:2][C@H:3]2C=C[C@@H:4]1O2
bonds: formed C1–C4, N2–C3
barrier: 146 ± 3 kJ/mol
reaction energy: 60 ± 3 kJ/mol

reactant: C#CC[CH2:1]C#N.c1c[cH:3]o[cH:2]1
product: C#CC[C@@H:1](C#N)[C@@H:3]1C=C[CH2:2]O1
bonds: broken C1–H4; formed C1–C3, H4–C2
barrier: 265 ± 3 kJ/mol
reaction energy: -17 ± 3 kJ/mol

reactant: C#CC[CH2:1]C#N.c1c[cH:2][cH:3]o1
product: C#CC[C@H:1](C#N)[C@@H:2]1C=CO[CH2:3]1
bonds: broken C1–H4; formed C1–C2, H4–C3
barrier: 266 ± 9 kJ/mol
reaction energy: -23 ± 3 kJ/mol

reactant: CC(=O)[CH2:1]C#[N:2].c1c[cH:3][cH:4]o1
product: CC(=O)[CH:1]=C=[N:2][CH:3]1C=CO[CH2:4]1
bonds: broken C1–H5; formed N2–C3, H5–C4
barrier: 177 ± 3 kJ/mol
reaction energy: 70 ± 3 kJ/mol

reactant: CC(=O)[CH2:1]C#[N:2].c1c[cH:3][cH:4]o1
product: CC(=O)[CH:1]=C=[N:2][CH:4]1OC=C[CH2:3]1
bonds: broken C1–H5; formed N2–C4, H5–C3
barrier: 186 ± 3 kJ/mol
reaction energy: 62 ± 3 kJ/mol

reactant: N#CCC(=O)[CH3:1].c1c[cH:3]o[cH:2]1
product: N#CCC(=O)[CH2:1][CH:3]1C=C[CH2:2]O1
bonds: broken C1–H4; formed C1–C3, H4–C2
barrier: 237 ± 3 kJ/mol
reaction energy: -19 ± 3 kJ/mol

reactant: N#CC[CH:1]=[CH2:2].c1c[cH:4]o[cH:3]1
product: N#CC[C@@H:1]1[CH2:2][C@H:4]2C=C[C@@H:3]1O2
bonds: formed C1–C3, C2–C4
barrier: 104 ± 3 kJ/mol
reaction energy: -61 ± 3 kJ/mol

reactant: N#C[CH2:1]C=[CH2:2].c1c[cH:3][cH:4]o1
product: N#C/[CH:1]=C\[CH2:2][CH:3]1C=CO[CH2:4]1
bonds: broken C1–H5; formed C2–C3, H5–C4
barrier: 174 ± 3 kJ/mol
reaction energy: -35 ± 3 kJ/mol

reactant: C=C[CH2:1]C#[N:2].c1c[cH:3][cH:4]o1
product: C=C[CH:1]=C=[N:2][CH:3]1C=CO[CH2:4]1
bonds: broken C1–H5; formed N2–C3, H5–C4
barrier: 196 ± 3 kJ/mol
reaction energy: 87 ± 3 kJ/mol

reactant: C=C[CH2:1]C#[N:2].c1c[cH:3][cH:4]o1
product: C=C[CH:1]=C=[N:2][CH:4]1OC=C[CH2:3]1
bonds: broken C1–H5; formed N2–C4, H5–C3
barrier: 206 ± 3 kJ/mol
reaction energy: 70 ± 3 kJ/mol

reactant: C=[CH:1]CC#N.c1c[cH:3]o[cH:2]1
product: C=[C:1](CC#N)[CH:3]1C=C[CH2:2]O1
bonds: broken C1–H4; formed C1–C3, H4–C2
barrier: 227 ± 3 kJ/mol
reaction energy: -21 ± 3 kJ/mol

reactant: C=CC[C:1]#[N:2].c1c[cH:3][cH:4]o1
product: C=CC[C:1](=[NH:2])[CH:3]1C=CO[C:4]1
bonds: broken C4–H5; formed C1–C3, N2–H5
barrier: 358 ± 3 kJ/mol
reaction energy: 221 ± 3 kJ/mol

reactant: C1CC(C[C:1]#[N:2])C1.c1c[cH:4]o[cH:3]1
product: C1=C[C@H:4]2O[C@@H:3]1[N:2]=[C:1]2CC1CCC1
bonds: formed C1–C4, N2–C3
barrier: 173 ± 4 kJ/mol
reaction energy: 68 ± 4 kJ/mol

reactant: C([CH2:1]C1CCC1)#[N:2].c1c[cH:3][cH:4]o1
product: C(=[CH:1]C1CCC1)=[N:2][CH:3]1C=CO[CH2:4]1
bonds: broken C1–H5; formed N2–C3, H5–C4
barrier: 212 ± 4 kJ/mol
reaction energy: 107 ± 4 kJ/mol

reactant: FCC[C:1]#[N:2].c1c[cH:4]o[cH:3]1
product: FCC[C:1]1=[N:2][C@@H:3]2C=C[C@H:4]1O2
bonds: formed C1–C4, N2–C3
barrier: 150 ± 3 kJ/mol
reaction energy: 58 ± 3 kJ/mol

reactant: FC[CH2:1]C#[N:2].c1c[cH:3][cH:4]o1
product: FC[CH:1]=C=[N:2][CH:3]1C=CO[CH2:4]1
bonds: broken C1–H5; formed N2–C3, H5–C4
barrier: 210 ± 3 kJ/mol
reaction energy: 101 ± 3 kJ/mol

reactant: FC[CH2:1]C#[N:2].c1c[cH:3][cH:4]o1
product: FC[CH:1]=C=[N:2][CH:4]1OC=C[CH2:3]1
bonds: broken C1–H5; formed N2–C4, H5–C3
barrier: 221 ± 3 kJ/mol
reaction energy: 84 ± 3 kJ/mol

reactant: N#C[CH2:1]CF.c1c[cH:3]o[cH:2]1
product: N#C[C@H:1](CF)[C@@H:2]1C=C[CH2:3]O1
bonds: broken C1–H4; formed C1–C2, H4–C3
barrier: 248 ± 3 kJ/mol
reaction energy: -17 ± 3 kJ/mol

reactant: N#CC[CH2:1]F.c1c[cH:3]o[cH:2]1
product: N#CC[C@H:1](F)[C@H:2]1C=C[CH2:3]O1
bonds: broken C1–H4; formed C1–C2, H4–C3
barrier: 277 ± 3 kJ/mol
reaction energy: -29 ± 3 kJ/mol

reactant: N#CC[CH2:1]F.c1c[cH:3]o[cH:2]1
product: N#CC[C@H:1](F)[C@@H:2]1C=C[CH2:3]O1
bonds: broken C1–H4; formed C1–C2, H4–C3
barrier: 285 ± 3 kJ/mol
reaction energy: -27 ± 3 kJ/mol

reactant: N#CCC([CH3:1])=[CH2:2].c1c[cH:3][cH:4]o1
product: N#CCC(=[CH2:1])[CH2:2][CH:4]1OC=C[CH2:3]1
bonds: broken C1–H5; formed C2–C4, H5–C3
barrier: 182 ± 3 kJ/mol
reaction energy: -28 ± 3 kJ/mol

reactant: C=C(C)C[C:1]#[N:2].c1o[cH:4]c[cH:3]1
product: C=C(C)C[C:1](=[NH:2])[CH:4]1C=[C:3]=CO1
bonds: broken C3–H5; formed C1–C4, N2–H5
barrier: 387 ± 3 kJ/mol
reaction energy: 266 ± 3 kJ/mol

reactant: Cc1ccc(C[C:1]#[N:2])cc1.N[NH2:3]
product: Cc1ccc(C[C:1](=[NH:2])[NH:3]N)cc1
bonds: broken N3–H4; formed C1–N3, N2–H4
barrier: 221 ± 4 kJ/mol
reaction energy: -71 ± 4 kJ/mol

reactant: Cc1ccc(CC#N)[cH:1][cH:2]1.N[NH2:3]
product: CC1=CC=C(CC#N)[CH:1]([NH:3]N)[CH2:2]1
bonds: broken N3–H4; formed C1–N3, C2–H4
barrier: 270 ± 4 kJ/mol
reaction energy: 43 ± 4 kJ/mol

reactant: CC#CC[C:1]#[N:2].N[NH2:3]
product: CC#CC[C:1](=[NH:2])[NH:3]N
bonds: broken N3–H4; formed C1–N3, N2–H4
barrier: 199 ± 2 kJ/mol
reaction energy: -80 ± 2 kJ/mol

reactant: C[C:2]#[C:1]CC#N.N[NH2:3]
product: C/[C:2](=[CH:1]/CC#N)[NH:3]N
bonds: broken N3–H4; formed C1–H4, C2–N3
barrier: 324 ± 2 kJ/mol
reaction energy: -157 ± 2 kJ/mol

reactant: N[NH2:3].c1ccc(C[C:1]#[N:2])cc1
product: N[NH:3][C:1](Cc1ccccc1)=[NH:2]
bonds: broken N3–H4; formed C1–N3, N2–H4
barrier: 234 ± 3 kJ/mol
reaction energy: -71 ± 3 kJ/mol

reactant: N#CC[c:1]1cccc[cH:2]1.N[NH2:3]
product: N#CC[C:1]1([NH:3]N)C=CC=C[CH2:2]1
bonds: broken N3–H4; formed C1–N3, C2–H4
barrier: 263 ± 3 kJ/mol
reaction energy: 47 ± 3 kJ/mol

reactant: C[C:1](OCC#N)=[O:2].N[NH2:3]
product: C[C:1](OCC#N)([OH:2])[NH:3]N
bonds: broken N3–H4; formed C1–N3, O2–H4
barrier: 143 ± 3 kJ/mol
reaction energy: -5 ± 3 kJ/mol

reactant: CC(=O)OC[C:1]#[N:2].N[NH2:3]
product: CC(=O)OC[C:1](=[NH:2])[NH:3]N
bonds: broken N3–H4; formed C1–N3, N2–H4
barrier: 213 ± 3 kJ/mol
reaction energy: -85 ± 3 kJ/mol